Computed reactions and barriers (gas phase, electronic energies; relative to the pair in contact; products in contact; ±0.8 kcal/mol)

C[Si](C)(C)C[N:1]=C=[N-].N#[C:3][CH3:2] → C[Si](C)(C)C[N:1](C#N)[CH3:2].N#[C-:3] (substitution at carbon): broken C2–C3; formed N1–C2; ΔE +14 kcal/mol, barrier 46 kcal/mol

C[Si](C)(C)CN=C=[N-:1].N#[C:3][CH3:2] → C[Si](C)(C)CN=C=[N:1][CH3:2].N#[C-:3] (substitution at carbon): broken C2–C3; formed N1–C2; ΔE +22 kcal/mol, barrier 50 kcal/mol

C[Si](C)(C)[CH2:1]N=C=[N-].N#[C:3][CH3:2] → C[Si](C)(C)/[CH:1]=N/C#N.N#[C-:3].[CH4:2] (loss of methane): broken C1–H4, C2–C3; formed H4–C2; ΔE +23 kcal/mol, barrier 70 kcal/mol

C[OH:3].O=S(=O)(C[C:1]#C[O-])[CH3:2] → C[OH:3].O=C=[CH:1]CS(=O)([O-])=[CH2:2] (exchange): broken C2–H5, H4–O3; formed C1–H4, H5–O3; ΔE +14 kcal/mol, barrier 18 kcal/mol

CS(=O)(=O)[CH2:2][C:1]#C[O-].C[OH:3] → CS(=O)([O-])=[CH:2][CH:1]=C=O.C[OH:3] (exchange): broken C2–H5, H4–O3; formed C1–H4, H5–O3; ΔE +13 kcal/mol, barrier 18 kcal/mol